Calculated reactions, lowest barriers found (gas phase, electronic energies; products apart; closed-shell steps only; ±3 kJ/mol)

# C=NOS[C@@H](C)[C@@H](CC)N=N
1. CCC(N=N)C(C)=S.CN=O; reaction energy 70 kJ/mol, Ea = 229 kJ/mol
2. C=C.C=NOSC(C)/C=N\N; reaction energy 94 kJ/mol, Ea = 263 kJ/mol  (loss of ethylene)